Calculated reactions, lowest barriers found (gas phase, electronic energies; products apart; closed-shell steps only; from a machine-learned potential)

Reactant: F/C(=C\c1ccc(C(F)(F)F)cc1)C1CC1
Product: C=C/C=C(/F)Cc1ccc(C(F)(F)F)cc1
Reaction energy: -25 ± 5 kJ/mol
Barrier: 244 ± 10 kJ/mol

---

Reactant: ClC/C=C/C1CC1
Product: C=CC(Cl)C1CC1
Reaction energy: +4 ± 2 kJ/mol
Barrier: 187 ± 2 kJ/mol

Reactant: ClC/C=C/C1CC1
Product: C=C/C=C\CCCl
Reaction energy: -33 ± 2 kJ/mol
Barrier: 254 ± 9 kJ/mol

Reactant: ClC/C=C/C1CC1
Product: C=CC/C=C/CCl
Reaction energy: -18 ± 2 kJ/mol
Barrier: 260 ± 9 kJ/mol

Reactant: ClC/C=C/C1CC1
Product: C/C=C/C=C/CCl
Reaction energy: -46 ± 2 kJ/mol
Barrier: 263 ± 9 kJ/mol

Reactant: ClC/C=C/C1CC1
Product: C=CC=C1CC1.Cl
Reaction energy: +108 ± 2 kJ/mol
Barrier: 266 ± 2 kJ/mol

Reactant: ClC/C=C/C1CC1
Product: CCC=C=CCCl
Reaction energy: +22 ± 2 kJ/mol
Barrier: 277 ± 9 kJ/mol

Reactant: ClC/C=C/C1CC1
Product: C=C(C)/C=C/CCl
Reaction energy: -47 ± 2 kJ/mol
Barrier: 303 ± 9 kJ/mol

Reactant: ClC/C=C/C1CC1
Product: CC/C=C/C=C/Cl
Reaction energy: -39 ± 2 kJ/mol
Barrier: 361 ± 2 kJ/mol

Reactant: ClC/C=C/C1CC1
Product: CC/C=C/C=C\Cl
Reaction energy: -42 ± 2 kJ/mol
Barrier: 363 ± 2 kJ/mol

---

Reactant: CN1CCCC(C)(N)C1=N
Product: C=CCC(C)(N)C(=N)NC
Reaction energy: +62 ± 3 kJ/mol
Barrier: 329 ± 3 kJ/mol

Reactant: CN1CCCC(C)(N)C1=N
Product: C.CN1CCCC(=N)C1=N
Reaction energy: +67 ± 3 kJ/mol
Barrier: 329 ± 9 kJ/mol

Reactant: CN1CCCC(C)(N)C1=N
Product: C/N=C/CCC(C)(N)C=N
Reaction energy: +94 ± 3 kJ/mol
Barrier: 373 ± 4 kJ/mol

Reactant: CN1CCCC(C)(N)C1=N
Product: CCCN(C)C(=N)C(C)=N
Reaction energy: +70 ± 3 kJ/mol
Barrier: 435 ± 3 kJ/mol

Reactant: CN1CCCC(C)(N)C1=N
Product: CC(N)CCCN(C)C#N
Reaction energy: +73 ± 3 kJ/mol
Barrier: 451 ± 3 kJ/mol

---

Reactant: C#C/C(=C\S(C)=O)C1CC1
Product: C#C/C(=[C-]\[S+](C)O)C1CC1
Reaction energy: +146 ± 3 kJ/mol
Barrier: 194 ± 3 kJ/mol

Reactant: C#C/C(=C\S(C)=O)C1CC1
Product: C#C/C(=C\[S+]([CH2-])O)C1CC1
Reaction energy: +122 ± 3 kJ/mol
Barrier: 211 ± 3 kJ/mol

Reactant: C#C/C(=C\S(C)=O)C1CC1
Product: CC=C=C(C=S=O)C1CC1
Reaction energy: -70 ± 3 kJ/mol
Barrier: 221 ± 3 kJ/mol

---

Reactant: C=C(C(=O)O)C1CC1
Product: CC1(C2CC2)OC1=O
Reaction energy: +92 ± 1 kJ/mol
Barrier: 243 ± 1 kJ/mol

Reactant: C=C(C(=O)O)C1CC1
Product: C=C/C=C(\C)C(=O)O
Reaction energy: -51 ± 1 kJ/mol
Barrier: 258 ± 8 kJ/mol

Reactant: C=C(C(=O)O)C1CC1
Product: C=C(C)C(=C)C(=O)O
Reaction energy: -34 ± 1 kJ/mol
Barrier: 298 ± 9 kJ/mol

Reactant: C=C(C(=O)O)C1CC1
Product: C=CC1CC1.O=C=O
Reaction energy: -15 ± 1 kJ/mol
Barrier: 302 ± 1 kJ/mol

Reactant: C=C(C(=O)O)C1CC1
Product: OC1(O)CC1=C1CC1
Reaction energy: +252 ± 1 kJ/mol
Barrier: 369 ± 1 kJ/mol

---

Reactant: Fc1ccc(/C=C/C2CC2)cc1
Product: C=C/C=C\Cc1ccc(F)cc1
Reaction energy: -26 ± 4 kJ/mol
Barrier: 232 ± 9 kJ/mol